Computed barriers and reaction energies (gas phase, electronic energies; products apart; from a machine-learned potential)

reactant: C[C@@H]1SC[C@H:2]([Br:3])[NH:1]1
product: CC1SC[CH:2]=[N:1]1.[BrH:3]
bonds: broken N1–H4, C2–Br3; formed Br3–H4
barrier: 16.8 ± 0.5 kcal/mol
reaction energy: +12.8 ± 0.6 kcal/mol

reactant: C[C@H]1N[C@@H:1]([Br:2])[CH2:3]S1
product: CC1N[CH:1]=[CH:3]S1.[BrH:2]
bonds: broken C1–Br2, C3–H4; formed Br2–H4
barrier: 25.6 ± 0.5 kcal/mol
reaction energy: +20.2 ± 0.5 kcal/mol

reactant: C[C@H:1]1[NH:2][C@@H](Br)C[S:3]1
product: C/[CH:1]=[N:2]/C(Br)C[SH:3]
bonds: broken C1–S3, N2–H4; formed S3–H4
barrier: 46.7 ± 0.5 kcal/mol
reaction energy: +10.5 ± 0.5 kcal/mol

reactant: Br[C@H]1C[S:3][C@@H:2]([CH3:1])N1
product: BrC(C[SH:3])N[CH:2]=[CH2:1]
bonds: broken C1–H4, C2–S3; formed S3–H4
barrier: 56.6 ± 0.5 kcal/mol
reaction energy: +13.1 ± 0.5 kcal/mol

reactant: C[C@H]1N[C@@H:1]([Br:2])[CH2:3][S:4]1
product: CC(/[NH+]=[CH:1]\[CH2:3][Br:2])[S-:4]
bonds: broken C1–Br2, C3–S4; formed Br2–C3
barrier: 71.4 ± 2.1 kcal/mol
reaction energy: +40.2 ± 0.5 kcal/mol

reactant: Br[C@H]1CS[C@@H:2]([CH3:1])[NH:3]1
product: BrC(CS[CH:2]=[CH2:1])[NH2:3]
bonds: broken C1–H4, C2–N3; formed N3–H4
barrier: 78.1 ± 0.5 kcal/mol
reaction energy: +13.0 ± 0.5 kcal/mol

---

reactant: CCC1=C(Br)[CH2:1][C:2](C)=C1
product: CCC1=C[CH:2](C)[CH:1]=C1Br
bonds: broken C1–H3; formed C2–H3
barrier: 31.9 ± 0.6 kcal/mol
reaction energy: +2.9 ± 0.6 kcal/mol

reactant: CCC1=[C:1](Br)[CH2:2]C(C)=C1
product: CCC1=CC(C)=[CH:2][CH:1]1Br
bonds: broken C2–H3; formed C1–H3
barrier: 36.0 ± 0.6 kcal/mol
reaction energy: +0.4 ± 0.6 kcal/mol